Substituent effects on [R]C(C)=C=O with hydrogen cyanide (addition), calculated (electronic energies, gas phase; relative to separate molecules; lowest routes found; machine-learned potential)

R = carbamoyl: C#N.CC(=C=O)C(N)=O → C=C(C(N)=O)C(=O)C=N

barrier, eV
C#N.CC(=C=O)C(N)=O → C=C(C(N)=O)C(=O)C=N: 1.68 ± 0.03
C#N.CC(=C=O)C(C)C → C=C(C(=O)C=N)C(C)C: 1.58 ± 0.03
C#N.CCC(C)=C=O → C=C(CC)C(=O)C=N: 1.58 ± 0.03
C#N.COC(C)=C=O → C=C(OC)C(=O)C=N: 1.24 ± 0.02
C#N.CC=C=O → C=CC(=O)C=N: 1.69 ± 0.02
C#N.CC(Cl)=C=O → C=C(Cl)C(=O)C=N: 1.47 ± 0.02
C#N.CC(=C=O)c1ccncc1 → C=C(C(=O)C=N)c1ccncc1: 1.60 ± 0.04
C#N.CC(=C=O)CC(=O)O → C=C(CC(=O)O)C(=O)C=N: 1.62 ± 0.03